Computed reactant, transition state and product (electronic energies, gas phase; ±0.7 kcal/mol)

CCc1ccc(CN)cc1 → C=N.CCc1ccccc1

23
reactant, positions in Å
C 0.11 0.82 1.02
C 0.80 -0.38 0.83
C 0.47 -1.16 -0.28
C -0.51 -0.74 -1.18
C -1.19 0.46 -0.99
C -0.87 1.23 0.12
C 1.90 -0.81 1.76
C 3.28 -0.42 1.24
C -2.30 0.88 -1.92
N -3.65 0.51 -1.49
H 0.35 1.43 1.88
H 0.99 -2.09 -0.45
H -0.75 -1.36 -2.04
H -1.39 2.17 0.29
H 1.74 -0.35 2.74
H 1.86 -1.89 1.90
H 4.06 -0.73 1.92
H 3.35 0.66 1.11
H 3.46 -0.88 0.27
H -2.28 1.96 -2.05
H -2.14 0.44 -2.90
H -3.70 -0.50 -1.37
H -3.83 0.90 -0.57

23
transition state, 105.4 kcal/mol above the reactant
C 0.05 0.69 1.17
C 0.76 -0.48 0.91
C 0.42 -1.24 -0.22
C -0.60 -0.83 -1.06
C -1.31 0.33 -0.78
C -0.98 1.09 0.34
C 1.89 -0.92 1.80
C 3.25 -0.58 1.20
C -2.43 1.14 -2.15
N -3.73 0.69 -2.02
H 0.31 1.28 2.05
H 0.97 -2.15 -0.42
H -0.86 -1.43 -1.93
H -1.54 2.00 0.56
H 1.79 -0.44 2.77
H 1.83 -1.99 1.96
H 4.06 -0.91 1.85
H 3.35 0.50 1.05
H 3.38 -1.06 0.23
H -2.13 2.17 -1.93
H -1.87 0.69 -2.97
H -2.64 0.27 -1.16
H -4.23 1.33 -1.40

23
product, +21.9 kcal/mol relative to the reactant
C 0.21 0.47 1.46
C 0.94 -0.69 1.19
C 0.58 -1.46 0.09
C -0.49 -1.09 -0.73
C -1.21 0.06 -0.44
C -0.86 0.84 0.65
C 2.11 -1.08 2.05
C 3.45 -0.71 1.42
C -3.19 1.84 -3.20
N -4.39 1.44 -3.08
H 0.48 1.08 2.32
H 1.13 -2.36 -0.13
H -0.76 -1.71 -1.57
H -1.42 1.74 0.88
H 2.02 -0.60 3.02
H 2.08 -2.16 2.23
H 4.28 -1.02 2.05
H 3.52 0.36 1.26
H 3.56 -1.19 0.44
H -2.79 2.73 -2.71
H -2.51 1.27 -3.82
H -2.06 0.34 -1.06
H -4.92 2.06 -2.47

Bond lengths, start to saddle to product (Å; atoms in order): C5–C9 1.51, 1.94, 3.83; N10–H22 1.01, 1.45, 3.28; C5–H22 2.71, 1.38, 1.08